Computed reactions and their energies (gas phase, electronic energies; relative to the pair in contact; machine-learned potential, ±0.8 kcal/mol)

product, reaction energy (kcal/mol)

C=C[O-].N#Cc1ccccc1
C=COC1C=C[CH-]C=C1C#N	12  (addition)
C=CO/C=C/C=C\C=[C-]\C#N	60